Isomers by computed energy, kcal/mol (electronic energies, gas phase; best shapes found)

CC(S)/C(O)=C/O  0.0
C[C@@H]1S[C@]1(O)CO  0.8 ± 0.5
C/C=C(\O)C(O)S  1.7 ± 0.5
O/C=C(\O)CCS  2.9 ± 0.5

C=C(C)n1ccc(=O)cc1  0.0
O=c1ccn(C2CC2)cc1  9.3 ± 0.7
OC1=C=CN(C2CC2)C=C1  51.0 ± 0.7
[O-]C1=C=C[N+](C2CC2)=CC1  86.4 ± 0.7

N=CC(=O)Br  0.0
O=C/N=C\Br  4.9 ± 0.3
O=C1NC1Br  25.7 ± 0.3
N=C1OC1Br  31.3 ± 0.3

O=C1PCCC1O  0.0
OC1=CCC(O)P1  14.3 ± 0.5
O=C1[C@H](O)C[C@H]1P  23.6 ± 0.5
O[C@@H]1C[C@H]2P[C@@]12O  37.3 ± 0.5
O=CCC1P[C-]1[OH2+]  98.7 ± 0.5

C[C@@H]1SC[C@@H](Br)/C1=N\N  0.0
C=C/C(=N/N)C(Br)CS  20.9 ± 0.7
C=C=C(NN)C(Br)CS  41.9 ± 0.7

CC1=N[C@](C)(Br)[C@H](C)C1  0.0
CC1=N[C@@H](CBr)C[C@H]1C  3.6 ± 0.6
C[C@@H]1C[C@@H]2CN2[C@]1(C)Br  27.4 ± 0.6